Computed reactions, easiest found (gas phase, no zero-point energy; reactants and products apart; closed-shell steps only)

{
 "reactant": "C=CCC1=CC1c1ccc(C)cc1",
 "reactions_kcal_mol": [
  {
   "product": "C=C/C=C\\C=C\\c1ccc(C)cc1",
   "barrier": 58,
   "reaction_energy": -39,
   "error": 1
  }
 ]
}

---

{
 "reactant": "C=C1CC1(C)F.N/C=C(\\P)CO",
 "reactions_kcal_mol": [
  {
   "product": "C[C@]1(F)C[C@@]1(C)[C@@H](N)C(=P)CO",
   "barrier": 25,
   "reaction_energy": -32,
   "error": 1,
   "type": "addition"
  },
  {
   "product": "C[C@]1(F)C[C@@H]1C[C@@](P)(C=N)CO",
   "barrier": 27,
   "reaction_energy": -32,
   "error": 1,
   "type": "addition"
  },
  {
   "product": "C[C@]1(F)C[C@H]1C[C@](P)(C=N)CO",
   "barrier": 29,
   "reaction_energy": -37,
   "error": 1,
   "type": "addition"
  },
  {
   "product": "C[C@]1(F)C[C@@H]1C[C@H](N)/C(P)=C\\O",
   "barrier": 31,
   "reaction_energy": -33,
   "error": 1,
   "type": "addition"
  },
  {
   "product": "C[C@]1([C@@](P)(C=N)CO)C[C@]1(C)F",
   "barrier": 32,
   "reaction_energy": -30,
   "error": 1,
   "type": "addition"
  },
  {
   "product": "C=C1C[C@]1(F)C[C@H](N)[C@@H](P)CO",
   "barrier": 81,
   "reaction_energy": -18,
   "error": 1,
   "type": "addition"
  }
 ]
}

---

{
 "reactant": "CN1CC(C)(O)N1",
 "reactions_kcal_mol": [
  {
   "product": "CC(=O)CN(C)N",
   "barrier": 40,
   "reaction_energy": -11,
   "error": 1
  }
 ]
}

---

{
 "reactant": "CC(C)C1C=C1c1cccs1",
 "reactions_kcal_mol": [
  {
   "product": "CC(C)=CC=C=C1CC=CS1",
   "barrier": 48,
   "reaction_energy": 0,
   "error": 1
  },
  {
   "product": "CC(C)C1=CC/1=C1/CC=CS1",
   "barrier": 76,
   "reaction_energy": 26,
   "error": 1,
   "type": "[1,5] hydrogen shift"
  }
 ]
}

---

{
 "reactant": "CNC#C[C@H]1C[C@H]1C",
 "reactions_kcal_mol": [
  {
   "product": "C=CCC=C=CNC",
   "barrier": 38,
   "reaction_energy": -6,
   "error": 1
  }
 ]
}

---

{
 "reactant": "C=C(CN)CCNC",
 "reactions_kcal_mol": [
  {
   "product": "CNCCC1(C)CN1",
   "barrier": 75,
   "reaction_energy": 7,
   "error": 1
  },
  {
   "product": "CNCC[C@H]1C[C@H]1N",
   "barrier": 78,
   "reaction_energy": 6,
   "error": 1
  },
  {
   "product": "C=CCCNC.C=N",
   "barrier": 81,
   "reaction_energy": 24,
   "error": 2
  }
 ]
}

---

{
 "reactant": "C=C=C1C=CN1.PC1=CS1",
 "reactions_kcal_mol": [
  {
   "product": "C=C=C1NC2C1[S+]1[C-](P)C21",
   "barrier": 10,
   "reaction_energy": -14,
   "error": 1,
   "type": "[2+2] cycloaddition"
  },
  {
   "product": "C=C1C2=C[C@H](N2)[C@]2(P)S[C@H]12",
   "barrier": 12,
   "reaction_energy": -44,
   "error": 1,
   "type": "[4+2] cycloaddition"
  },
  {
   "product": "C=C1C2=C[C@H](N2)[C@@]2(P)S[C@@H]12",
   "barrier": 14,
   "reaction_energy": -45,
   "error": 1,
   "type": "[4+2] cycloaddition"
  }
 ]
}

---

{
 "reactant": "CN[C@H]1[C@H](C)O[C@]1(N)OS",
 "reactions_kcal_mol": [
  {
   "product": "CN[C@H](C(=N)OS)[C@H](C)O",
   "barrier": 45,
   "reaction_energy": -9,
   "error": 1
  },
  {
   "product": "CN[C@@H]1C(=N)O[C@H]1C.OS",
   "barrier": 46,
   "reaction_energy": 15,
   "error": 1
  },
  {
   "product": "C/C=C/NC.NC(=O)OS",
   "barrier": 56,
   "reaction_energy": -9,
   "error": 1,
   "type": "retro-[2+2] cycloaddition"
  }
 ]
}

---

{
 "reactant": "COC(=O)CSCCCO",
 "reactions_kcal_mol": [
  {
   "product": "C=C(O)OC.OCCC=S",
   "barrier": 58,
   "reaction_energy": 45,
   "error": 1
  },
  {
   "product": "C=CCO.COC(=O)CS",
   "barrier": 75,
   "reaction_energy": 26,
   "error": 1
  },
  {
   "product": "CO.O=C=CSCCCO",
   "barrier": 76,
   "reaction_energy": 41,
   "error": 1,
   "type": "loss of methanol"
  },
  {
   "product": "C=O.O=CCSCCCO",
   "barrier": 87,
   "reaction_energy": 36,
   "error": 1,
   "type": "loss of formaldehyde"
  },
  {
   "product": "C=O.CCSCC(=O)OC",
   "barrier": 97,
   "reaction_energy": 20,
   "error": 1,
   "type": "loss of formaldehyde"
  }
 ]
}

---

{
 "reactant": "C#CCSCC#N",
 "reactions_kcal_mol": [
  {
   "product": "C=C=C.N#CC=S",
   "barrier": 41,
   "reaction_energy": 25,
   "error": 1
  },
  {
   "product": "C#CC=S.C=C=N",
   "barrier": 54,
   "reaction_energy": 45,
   "error": 1
  },
  {
   "product": "N=C1C=C=CSC1",
   "barrier": 94,
   "reaction_energy": 14,
   "error": 1
  }
 ]
}

---

{
 "reactant": "C/N=C1\\NCC1(C)N",
 "reactions_kcal_mol": [
  {
   "product": "C/N=C1\\N[CH-]C1(C)[NH3+]",
   "barrier": 71,
   "reaction_energy": 69,
   "error": 1,
   "type": "[1,3] hydrogen shift"
  },
  {
   "product": "C=C1CN/C1=N\\C.N",
   "barrier": 76,
   "reaction_energy": 21,
   "error": 1,
   "type": "loss of ammonia"
  },
  {
   "product": "C/N=C(/NC)C(C)=N",
   "barrier": 106,
   "reaction_energy": -5,
   "error": 1
  }
 ]
}

---

{
 "reactant": "C=C(C)C(C)OC(C)(C)S",
 "reactions_kcal_mol": [
  {
   "product": "C=C(C)C(C)O.CC(C)=S",
   "barrier": 40,
   "reaction_energy": 13,
   "error": 1
  },
  {
   "product": "C=C(C)OC(C)C(=C)C.S",
   "barrier": 54,
   "reaction_energy": 18,
   "error": 1,
   "type": "loss of hydrogen sulfide"
  },
  {
   "product": "CC1OC(C)(C)SC1(C)C",
   "barrier": 57,
   "reaction_energy": -22,
   "error": 1
  },
  {
   "product": "C[C@H]1CSC(C)(C)O[C@H]1C",
   "barrier": 58,
   "reaction_energy": -19,
   "error": 2
  },
  {
   "product": "C=C(C)C(C)O.C=C(C)S",
   "barrier": 68,
   "reaction_energy": 18,
   "error": 1
  },
  {
   "product": "C.C=C(C)C(C)OC(C)=S",
   "barrier": 87,
   "reaction_energy": 5,
   "error": 1,
   "type": "loss of methane"
  }
 ]
}